Computed activation energies (gas phase, no zero-point energy; relative to separate molecules; closed-shell steps only)

**C#CC(C)Br.OC12C[BH-]3C1[S+]32**
- C#CC(C)Br.O=C1C[BH-]2[SH+]C21: barrier 43.6 ± 0.8 kcal/mol
**C1CC2=N[SiH2]C(CO1)O2**
- O/C1=N/[SiH2]/C=C\OCC1: barrier 57.8 ± 0.6 kcal/mol
- OC1COCC=C=N[SiH2]1: barrier 57.9 ± 0.6 kcal/mol
- C=COC1=N[SiH2]OCC1: barrier 63.1 ± 0.7 kcal/mol
- O=C1CCO/C=C/[SiH2]N1: barrier 67.3 ± 0.6 kcal/mol
- [O-]C1=N[SiH2]C2C[O+]2CC1: barrier 69.2 ± 0.7 kcal/mol
- C1C[C@@]23N[Si@@H]2[C@@H](CO1)O3: barrier 72.9 ± 0.6 kcal/mol
- C1=C2N[SiH2]C(COC1)O2: barrier 75.1 ± 0.6 kcal/mol
- C=CC1=N[SiH2]C(CO)O1: barrier 86.5 ± 0.6 kcal/mol
**F[C@@H]1CS[C@@H]1Cl**
- FC1[CH-][S+](Cl)C1: barrier 50.5 ± 0.4 kcal/mol
- C=S.F/C=C\Cl: barrier 61.0 ± 2.0 kcal/mol
- FC[C@@H]1S[C@@H]1Cl: barrier 62.0 ± 0.4 kcal/mol
- C=CF.S=CCl: barrier 62.7 ± 2.0 kcal/mol
- F[C@@H](Cl)[C@@H]1CS1: barrier 64.2 ± 0.4 kcal/mol
- FC(C=S)CCl: barrier 68.5 ± 2.0 kcal/mol
- ClC1C=CS1.F: barrier 72.5 ± 0.4 kcal/mol
- FC1(Cl)CSC1: barrier 82.3 ± 0.4 kcal/mol
**N=C1[C@@H]2OCC[C@]12N**
- NC1=COCC1.[C-]#[NH+]: barrier 36.5 ± 0.6 kcal/mol
- C=C(N)C=C=N.C=O: barrier 46.5 ± 0.6 kcal/mol
- N#C[C@@H]1OCC[C@H]1N: barrier 73.0 ± 0.6 kcal/mol
**C[C@@H]1OC[Si@@H](O)O1**
- C=COC[SiH](O)O: barrier 51.6 ± 0.5 kcal/mol
- CC(=O)OC[SiH2]O: barrier 63.6 ± 0.5 kcal/mol
- COC(C)O[SiH]=O: barrier 67.6 ± 0.5 kcal/mol
- C=CO[SiH](O)CO: barrier 67.9 ± 0.5 kcal/mol
- C/C=[O+]\[Si-](O)CO: barrier 81.4 ± 0.5 kcal/mol
- CCO[SiH](O)C=O: barrier 82.3 ± 2.1 kcal/mol
- C=[Si](O)OC(C)O: barrier 83.5 ± 2.1 kcal/mol
- CC=O.O[SiH]1CO1: barrier 84.0 ± 0.5 kcal/mol
**C=CSC(=S)Br.C[Si]1(F)CCS1**
- C[Si@@]1(F)SC[C@H]1CCSC(=S)Br: barrier 79.4 ± 0.9 kcal/mol
**C=C(C#CCCl)SC**
- C=C=C=CCCl.C=S: barrier 50.5 ± 0.6 kcal/mol
- C=C1[C-]=C(CCl)[S+]1C: barrier 54.1 ± 0.6 kcal/mol
- C=C=C(Cl)C(=C)SC: barrier 57.7 ± 2.1 kcal/mol
- CSC(C)=C=C=CCl: barrier 63.3 ± 0.6 kcal/mol
- C=C=C=C=CCl.CS: barrier 65.5 ± 0.6 kcal/mol
**C=C1NSCC1(O)Cl**
- C=C1NSCC1=O.Cl: barrier 31.3 ± 0.6 kcal/mol
- CC1(Cl)NSCC1=O: barrier 33.5 ± 0.6 kcal/mol
- C=C1NSC=C1O.Cl: barrier 43.8 ± 0.6 kcal/mol
**C=C(Cl)C(C)O**
- C#CC(C)O.Cl: barrier 67.1 ± 0.4 kcal/mol
- C=CC(C)=O.Cl: barrier 69.9 ± 0.4 kcal/mol
- C=CC(=C)Cl.O: barrier 71.1 ± 0.4 kcal/mol
- C[C@@H]1O[C@]1(C)Cl: barrier 71.2 ± 0.4 kcal/mol
- C=C(O)C(C)Cl: barrier 75.7 ± 0.4 kcal/mol
- C[C@@H]1C[C@]1(O)Cl: barrier 82.0 ± 2.0 kcal/mol
- C=CCl.CC=O: barrier 89.1 ± 0.4 kcal/mol
**B1OC=CO1.N#CC1ONS1**
- C1=COB(/N=C/C2ONS2)O1: barrier 41.7 ± 0.8 kcal/mol
**C/C=C(/CC)SCC**
- C=C.CCC(=S)CC: barrier 46.8 ± 0.6 kcal/mol
- C=CC(=S)CC.CC: barrier 63.4 ± 0.6 kcal/mol
- C/C=C(\S)CC.C=C: barrier 67.6 ± 0.6 kcal/mol
**CCOC(O)CO**
- CCO.O=CCO: barrier 47.8 ± 0.3 kcal/mol
- CCO/C=C/O.O: barrier 75.3 ± 0.3 kcal/mol
- C=C(O)OCC.O: barrier 85.5 ± 0.3 kcal/mol
- CCOC=O.CO: barrier 91.0 ± 0.3 kcal/mol
- CCOC(O)C=O.[H][H]: barrier 95.8 ± 0.3 kcal/mol